Substituent effects on [R]C1=CC(=O)NC1=O with hydrogen bromide (addition), calculated (gas phase, no zero-point energy; relative to separate molecules; lowest routes found; machine-learned potential)

R = fluoro: Br.O=C1C=C(F)C(=O)N1 → O=C1CC(F)(Br)C(=O)N1

barrier, kJ/mol
Br.O=C1C=C([SiH3])C(=O)N1 → O=C1CC([SiH3])(Br)C(=O)N1: 163 ± 3
Br.O=C1C=C(CCO)C(=O)N1 → O=C1CC(Br)(CCO)C(=O)N1: 146 ± 3
Br.CC1=CC(=O)NC1=O → CC1(Br)CC(=O)NC1=O: 156 ± 3
Br.C#CCC1=CC(=O)NC1=O → C#CCC1(Br)CC(=O)NC1=O: 176 ± 4
Br.C=CC1=CC(=O)NC1=O → C=CC1(Br)CC(=O)NC1=O: 145 ± 9
Br.CC(C)C1=CC(=O)NC1=O → CC(C)C1(Br)CC(=O)NC1=O: 152 ± 3
Br.C[Si](C)(C)C1=CC(=O)NC1=O → C[Si](C)(C)C1(Br)CC(=O)NC1=O: 152 ± 4
Br.O=C1C=C(c2ccc(F)cc2)C(=O)N1 → O=C1CC(Br)(c2ccc(F)cc2)C(=O)N1: 130 ± 10
Br.O=C1C=C(C(F)F)C(=O)N1 → O=C1CC(Br)(C(F)F)C(=O)N1: 177 ± 3
Br.CC(=O)NC1=CC(=O)NC1=O → CC(=O)NC1(Br)CC(=O)NC1=O: 178 ± 4
Br.C#CC1=CC(=O)NC1=O → C#CC1(Br)CC(=O)NC1=O: 158 ± 9
Br.CS(=O)C1=CC(=O)NC1=O → CS(=O)C1(Br)CC(=O)NC1=O: 148 ± 4
Br.CN(C)C1=CC(=O)NC1=O → CN(C)C1(Br)CC(=O)NC1=O: 24 ± 3
Br.O=C1C=C(F)C(=O)N1 → O=C1CC(F)(Br)C(=O)N1: 164 ± 3